Loss of hydrogen bromide, calculated (gas phase, electronic energies; products apart; closed-shell steps only; ±0.02 eV)

(barrier, reaction energy; eV)
- OC/C=C/Br → Br.C#CCO: 3.24, +1.40
- O=C/C=C/C(O)Br → Br.O=C/C=C/C=O: 1.33, +0.45
- C=N/C(C)=C(/C)C(O)Br → Br.C=NC(=C)/C(C)=C\O: 1.41, +0.78
- CS[C@@](S)(Br)[C@@H](C)N → Br.CSC(=S)C(C)N: 1.11, +0.24
- O=C/C=C/C(O)Br → Br.O=C=C/C=C\O: 2.45, +0.77
- C/C=C(/Br)CN(C)N → Br.CC=C=CN(C)N: 2.91, +1.23